Computed reactant, transition state and product (electronic energies, gas phase; ±1.2 kJ/mol)

C=CC/[O+]=C(/C)O → CC1=[O+]CC(C)O1

Start (Å)
C 0.475 1.695 -2.066
C 0.295 0.856 -0.869
O 1.299 0.699 -0.089
O -0.856 0.355 -0.655
C -1.186 -0.348 0.611
C -0.265 -1.489 0.887
C 0.396 -1.590 2.044
H -0.283 1.458 -2.804
H 1.479 1.565 -2.460
H 0.357 2.736 -1.759
H 1.138 0.036 0.618
H -1.170 0.405 1.397
H -2.205 -0.668 0.425
H -0.194 -2.261 0.133
H 1.018 -2.447 2.257
H 0.305 -0.838 2.819

Saddle point (Å), 104 kJ/mol above the start
C 0.426 1.660 -2.132
C 0.288 0.874 -0.880
O 1.162 0.666 -0.063
O -0.961 0.381 -0.696
C -1.167 -0.215 0.573
C -0.195 -1.318 0.830
C 0.477 -1.491 2.017
H -0.353 1.408 -2.842
H 1.414 1.494 -2.550
H 0.341 2.716 -1.872
H 1.021 -0.716 1.179
H -1.127 0.533 1.365
H -2.163 -0.658 0.545
H 0.038 -1.979 0.000
H 1.133 -2.339 2.150
H 0.265 -0.851 2.866

Product (Å), -63 kJ/mol from the start
C 0.288 1.400 -2.207
C -0.053 0.565 -1.046
O 0.818 -0.113 -0.413
O -1.257 0.494 -0.616
C -1.254 -0.282 0.633
C 0.132 -0.925 0.640
C 0.907 -0.851 1.940
H -0.385 1.149 -3.023
H 1.322 1.245 -2.491
H 0.116 2.442 -1.942
H 1.817 -0.273 1.794
H -1.402 0.434 1.435
H -2.075 -0.985 0.577
H 0.114 -1.925 0.216
H 1.191 -1.843 2.275
H 0.321 -0.372 2.719

Changing bonds at start, saddle and product (Å; atoms numbered as listed): O3–H11 0.98, 1.86, 2.43; O3–C6 2.86, 2.57, 1.50; C7–H11 2.29, 1.27, 1.09